Reactions found by calculation (electronic energies, gas phase; products apart; from a machine-learned potential, ±0.6 kcal/mol)

NP[C@:1]12CC[C@@:2]1(Br)[C:3]2=O → NP[C:1]1=[C:2](Br)CC1.[O+]#[C-:3] (retro-[2+1] cycloaddition): broken C1-C3, C2-C3; Ea = 29.9 kcal/mol; ΔE -14.1 kcal/mol